Easiest reactions found, calculated (gas phase, no zero-point energy; reactants and products apart; closed-shell steps only)

C=C1CCSCC1(O)F

| product | barrier (kcal/mol) | reaction energy (kcal/mol) |
|---|---|---|
| C=C1CCSCC1=O.F | 41.1 ± 0.6 | 9.6 ± 0.6 |
| C=C1CCSC=C1O.F | 58.8 ± 0.6 | 14.6 ± 0.6 |
| C[C@@]12CCSC[C@]1(F)O2 | 64.6 ± 0.6 | 9.8 ± 0.6 |
| C=C1CCSC=C1F.O | 77.4 ± 0.7 | 16.8 ± 0.6 |
| C=CC(=C)C(O)(F)CS | 78.9 ± 2.1 | 16.6 ± 0.6 |
| C=C(CCSC)C(=O)F | 86.5 ± 0.6 | 0.9 ± 0.6 |
| C=CCCSCC(=O)F | 87.1 ± 0.6 | 5.8 ± 0.6 |

CCCC(O)CC[SiH3]

| product | barrier (kcal/mol) | reaction energy (kcal/mol) |
|---|---|---|
| CCCCCC[SiH2]O | 72.8 ± 0.7 | -39.3 ± 0.6 |
| CCC.O=CCC[SiH3] | 88.8 ± 0.6 | 12.9 ± 0.6 |
| CCCC=O.CC[SiH3] | 88.8 ± 0.6 | 13.2 ± 0.6 |
| C=[SiH2].CCCC(C)O | 98.4 ± 2.1 | 40.9 ± 0.6 |

N#COC(=O)F.NCCOCS

| product | barrier (kcal/mol) | reaction energy (kcal/mol) |
|---|---|---|
| N#CO.NCCOCSC(=O)F | 24.3 ± 0.9 | -9.7 ± 0.8 |
| N=C(NCCOCS)OC(=O)F | 33.8 ± 0.8 | -36.0 ± 0.8 |
| N#COC(O)(F)SCOCCN | 37.1 ± 0.8 | -8.3 ± 0.8 |
| N=C(OC(=O)F)SCOCCN | 41.1 ± 0.8 | -29.9 ± 0.8 |

N=C1C(Cl)CNN1CS

| product | barrier (kcal/mol) | reaction energy (kcal/mol) |
|---|---|---|
| NC1=[N+](C[S-])NCC1Cl | 16.4 ± 0.6 | 15.1 ± 0.6 |
| N=C1C(Cl)CN[NH+]1C[S-] | 44.2 ± 0.6 | 28.4 ± 0.6 |
| Cl.N=c1cc[nH]n1CS | 62.1 ± 0.7 | 8.4 ± 0.6 |
| N=C1C(Cl)C[NH2+]N1[CH-]S | 69.4 ± 0.6 | 68.3 ± 0.7 |
| NC1=C(Cl)CNN1CS | 73.2 ± 0.7 | 8.2 ± 0.6 |

C[C@@]12C[C@]1(F)OCO2

| product | barrier (kcal/mol) | reaction energy (kcal/mol) |
|---|---|---|
| C=C1OCOC1(C)F | 38.1 ± 0.6 | -23.2 ± 0.6 |
| C=C(F)C(C)=O.C=O | 42.7 ± 0.6 | 0.1 ± 0.6 |
| CC1=[O+][CH-]OC1(C)F | 60.0 ± 0.6 | 18.5 ± 0.6 |
| C=C1CC1(F)OCO | 77.3 ± 0.6 | 17.6 ± 0.6 |
| CC1=CC1(F)OCO | 77.3 ± 0.6 | 17.0 ± 0.6 |

CCO[C@@H]1[C@H](C)[C@H]1N

| product | barrier (kcal/mol) | reaction energy (kcal/mol) |
|---|---|---|
| CCOCC(C)C=N | 53.6 ± 0.6 | -11.7 ± 0.6 |
| C=CC(CN)OCC | 64.5 ± 0.6 | -6.5 ± 0.6 |
| CCOC/C(C)=C/N | 68.4 ± 0.6 | -11.6 ± 0.6 |
| C/C=C(/CN)OCC | 69.4 ± 0.6 | -8.8 ± 0.6 |
| CCO/C(=C\N)CC | 70.6 ± 2.1 | -12.8 ± 0.6 |

C=C[C@@]1(N=C)C[C@@H]2SN2C1

| product | barrier (kcal/mol) | reaction energy (kcal/mol) |
|---|---|---|
| C=CC1(N=C)CN=C(S)C1 | 42.5 ± 2.1 | -23.8 ± 0.7 |
| C=C[C@]1(N=C)C=N[C@@H](S)C1 | 50.0 ± 2.1 | -17.4 ± 0.7 |
| C=CC1(N=C)CC=S=NC1 | 50.8 ± 2.2 | 6.0 ± 0.7 |

CO/C(C)=C(\C)CC=O

| product | barrier (kcal/mol) | reaction energy (kcal/mol) |
|---|---|---|
| COC1(C)OCC=C1C | 60.6 ± 0.4 | -8.4 ± 0.4 |
| C=C1CCOC1(C)OC | 71.6 ± 0.4 | -4.7 ± 0.4 |

C#CC(CC)C(N)=O

| product | barrier (kcal/mol) | reaction energy (kcal/mol) |
|---|---|---|
| C#CC(CC)C(=N)O | 48.1 ± 0.6 | 12.2 ± 0.6 |
| C=C=CCC.N=C=O | 58.5 ± 0.6 | 16.3 ± 0.6 |
| C#C/C(CC)=C(\N)O | 64.0 ± 0.6 | 17.8 ± 0.6 |
| CCC1=C=COC1N | 81.4 ± 0.6 | 53.7 ± 0.6 |
| C#CCCC.N=C=O | 87.9 ± 0.6 | 16.9 ± 0.6 |

C[C@@]1(O)C=CC[C@H]1Cl

| product | barrier (kcal/mol) | reaction energy (kcal/mol) |
|---|---|---|
| CC1(O)C=CC=C1.Cl | 59.9 ± 0.6 | 19.3 ± 0.6 |
| CC1=CC=CC1Cl.O | 63.3 ± 0.6 | 12.1 ± 0.6 |
| C=C1C=CCC1Cl.O | 65.8 ± 0.6 | 12.7 ± 0.6 |
| CC1=C(Cl)CC=C1.O | 66.5 ± 0.6 | 8.9 ± 0.6 |
| C[C@@]12O[C@@H]1CC[C@H]2Cl | 71.6 ± 0.6 | 6.9 ± 0.6 |
| CC(=O)/C=C\CCCl | 87.4 ± 0.6 | 4.1 ± 0.6 |

C[C@@H]1C[C@H](CF)C(ON)=N1

| product | barrier (kcal/mol) | reaction energy (kcal/mol) |
|---|---|---|
| C[C@@H]1C[C@H](CF)C([NH2+][O-])=N1 | 55.8 ± 0.7 | 23.9 ± 0.7 |
| C=C1CC(C)N=C1ON.F | 62.7 ± 0.7 | 10.6 ± 0.7 |
| C[C@@H]1C[C@H](CF)[C]N1.N=O | 79.4 ± 0.7 | 69.3 ± 0.7 |
| C=CCC(CF)C(=N)ON | 81.1 ± 0.7 | 16.4 ± 0.7 |
| CC1=[NH+][C-](ON)C(CF)C1 | 85.5 ± 0.7 | 48.1 ± 0.7 |
| CC(C)=N/C(=C/CF)ON | 98.8 ± 0.7 | 24.8 ± 0.7 |
| CC(C)=N/C(=C\CF)ON | 100.3 ± 2.1 | 23.1 ± 0.7 |

C=COC1=C(N)C=CCO1

| product | barrier (kcal/mol) | reaction energy (kcal/mol) |
|---|---|---|
| C[C@@H]1O[C@@]12OCC=CC2=N | 40.4 ± 0.7 | -4.9 ± 0.7 |
| C=COC1OC=CC=C1N | 42.6 ± 0.7 | -8.5 ± 0.7 |
| C=C[NH2+]C1=C([O-])OCC=C1 | 52.2 ± 2.1 | 7.4 ± 0.7 |
| C=CO[C@@]12OC[C@@H]1CC2=N | 90.2 ± 0.9 | 23.3 ± 0.7 |